Loss of carbon monoxide, calculated barrier (gas phase, no zero-point energy; closed-shell steps only; machine-learned potential, ±0.5 kcal/mol)

(barrier; kcal/mol)
- C=C(C)/C(=C/O)OC=O → C=C(C)/C(O)=C/O.[C-]#[O+]: 64.4
- CNP1CCCC1=O → CCC/P=N/C.[C-]#[O+]: 68.8
- CC[C@@]1(C=O)BCC[C@@H]1S → CC[C@H]1BCC[C@@H]1S.[C-]#[O+]: 69.5
- C=C(C)/C(=C/O)OC=O → C=C(C)C(=O)CO.[C-]#[O+]: 48.0
- CC(=O)SC=O → CC(O)=S.[C-]#[O+]: 25.8
- C[C@@H]1O[C][C@]2(N)C[C@H]12 → CCC1=C(N)C1.[C-]#[O+]: 55.7